Computed reactions, easiest found (gas phase, electronic energies; relative to separate molecules; products apart, ions in contact; closed-shell steps only; from a machine-learned potential)

Reactant: [O-]CC(Cl)Cc1ccccc1
Product: [Cl-].c1ccc(CC2CO2)cc1
Barrier: 8.2 ± 0.8 kcal/mol
Reaction energy: -16.0 ± 0.8 kcal/mol

Reactant: [O-]CC(Cl)Cc1ccccc1
Product: OC[C-](Cl)Cc1ccccc1
Barrier: 37.9 ± 0.8 kcal/mol
Reaction energy: 21.0 ± 0.8 kcal/mol

Reactant: [O-]CC(Cl)Cc1ccccc1
Product: C=CCOc1ccccc1.[Cl-]
Barrier: 39.0 ± 0.8 kcal/mol
Reaction energy: -19.4 ± 0.8 kcal/mol

Reactant: [O-]CC(Cl)Cc1ccccc1
Product: Cl[C@@H]1CO[C@@H]2C=C[CH-]C(=C2)C1
Barrier: 43.5 ± 0.8 kcal/mol
Reaction energy: 42.7 ± 0.8 kcal/mol

Reactant: [O-]CC(Cl)Cc1ccccc1
Product: Cl[CH-]COCc1ccccc1
Barrier: 77.4 ± 0.8 kcal/mol
Reaction energy: 35.6 ± 0.8 kcal/mol

Reactant: C/C(=N\C(=O)O)C(C)C
Product: C=C(N=C(O)O)C(C)C
Barrier: 36.4 ± 0.6 kcal/mol
Reaction energy: 14.6 ± 0.6 kcal/mol

Reactant: C/C(=N\C(=O)O)C(C)C
Product: C[C@@H]1C[C@]1(C)N=C(O)O
Barrier: 49.9 ± 0.7 kcal/mol
Reaction energy: 24.3 ± 0.6 kcal/mol

Reactant: C/C(=N\C(=O)O)C(C)C
Product: C=C(N=C=O)C(C)C.O
Barrier: 55.6 ± 0.6 kcal/mol
Reaction energy: 18.7 ± 0.6 kcal/mol

Reactant: CC(F)(Cl)C(O)=S
Product: CC(F)(Cl)C(=O)S
Barrier: 29.7 ± 0.5 kcal/mol
Reaction energy: -3.9 ± 0.5 kcal/mol

Reactant: CC(F)(Cl)C(O)=S
Product: CC1(Cl)SC1=O.F
Barrier: 36.5 ± 0.5 kcal/mol
Reaction energy: 17.1 ± 0.5 kcal/mol

Reactant: CC(F)(Cl)C(O)=S
Product: C[C@@]1(F)S[C@]1(O)Cl
Barrier: 53.6 ± 0.5 kcal/mol
Reaction energy: 13.9 ± 0.5 kcal/mol

Reactant: CC(F)(Cl)C(O)=S
Product: C=C(F)C(O)=S.Cl
Barrier: 57.6 ± 0.5 kcal/mol
Reaction energy: 16.9 ± 0.5 kcal/mol

Reactant: CC(F)(Cl)C(O)=S
Product: C/C(F)=C(/O)SCl
Barrier: 57.6 ± 2.1 kcal/mol
Reaction energy: 15.6 ± 0.5 kcal/mol

Reactant: CCC/C(C)=N\O
Product: CCC/C(C)=[NH+]\[O-]
Barrier: 55.0 ± 0.5 kcal/mol
Reaction energy: 10.4 ± 0.5 kcal/mol

Reactant: CCC/C(C)=N\O
Product: C=C(CCC)NO
Barrier: 68.8 ± 0.5 kcal/mol
Reaction energy: 15.6 ± 0.5 kcal/mol

Reactant: CCC/C(C)=N\O
Product: CC#[N+][O-].CCC
Barrier: 79.0 ± 0.5 kcal/mol
Reaction energy: 32.8 ± 0.5 kcal/mol

Reactant: CCC/C(C)=N\O
Product: C=C(C)N=O.CC
Barrier: 79.5 ± 0.5 kcal/mol
Reaction energy: 37.1 ± 0.5 kcal/mol

Reactant: CCC/C(C)=N\O
Product: CCCC(C)N=O
Barrier: 83.0 ± 0.5 kcal/mol
Reaction energy: 17.7 ± 0.5 kcal/mol

Reactant: S=N[C@]12CC[C@H](CC1)N=C2Br
Product: C=C.S=NC1=C(Br)N=CCC1
Barrier: 52.6 ± 2.1 kcal/mol
Reaction energy: 37.7 ± 2.2 kcal/mol

Reactant: C#CC(=O)OC.NC(O)=C=C=S
Product: C#CC(O)(NC(O)=C=C=S)OC
Barrier: 46.3 ± 0.8 kcal/mol
Reaction energy: 5.2 ± 0.8 kcal/mol

Reactant: CC(SN)=C1CC1
Product: CC([NH2+][S-])=C1CC1
Barrier: 65.6 ± 0.5 kcal/mol
Reaction energy: 18.8 ± 0.5 kcal/mol

Reactant: CC(SN)=C1CC1
Product: CC(=S)C1=CC1.N
Barrier: 74.0 ± 0.5 kcal/mol
Reaction energy: 20.9 ± 0.5 kcal/mol

Reactant: CC(SN)=C1CC1
Product: CC(=S=N)C1CC1
Barrier: 74.0 ± 2.1 kcal/mol
Reaction energy: 8.0 ± 0.5 kcal/mol

Reactant: CN1[SiH2]C1=O.S=C1C=NC1
Product: CN1C(=O)[SiH]1SC1=CNC1
Barrier: 42.8 ± 0.7 kcal/mol
Reaction energy: -41.7 ± 0.7 kcal/mol

Reactant: CN1[SiH2]C1=O.S=C1C=NC1
Product: CN1[SiH2]C1(O)SC1=CN=C1
Barrier: 49.2 ± 0.7 kcal/mol
Reaction energy: 33.4 ± 0.7 kcal/mol

Reactant: CC(=O)SO
Product: CSC(=O)O
Barrier: 60.0 ± 0.3 kcal/mol
Reaction energy: -20.1 ± 0.3 kcal/mol

Reactant: CC(=O)SO
Product: C=C(O)SO
Barrier: 71.9 ± 0.4 kcal/mol
Reaction energy: 21.2 ± 0.4 kcal/mol

Reactant: C=CC(O)C#N.O=C1OC=C2ONN12
Product: N#C/C(O)=C/CC12COC(=O)N1NO2
Barrier: 26.4 ± 1.0 kcal/mol
Reaction energy: -57.5 ± 1.0 kcal/mol

Reactant: C=CC(O)C#N.O=C1OC=C2ONN12
Product: N#CC(O)CCN1OC2=COC(=O)N21
Barrier: 63.2 ± 1.0 kcal/mol
Reaction energy: -27.2 ± 1.0 kcal/mol

Reactant: COC(C)(Br)C(=O)N=C(C)C
Product: CBr.CC(=O)C(=O)N=C(C)C
Barrier: 66.4 ± 0.8 kcal/mol
Reaction energy: 4.7 ± 0.8 kcal/mol

Reactant: COC(C)(Br)C(=O)N=C(C)C
Product: CC(C)/N=C1\OCOC1(C)Br
Barrier: 76.8 ± 0.8 kcal/mol
Reaction energy: -3.1 ± 0.8 kcal/mol

Reactant: CCC(C=C=O)(CC)C(C)O
Product: CCC1(CC)C=C(O)OC1C
Barrier: 40.8 ± 0.5 kcal/mol
Reaction energy: -9.5 ± 0.5 kcal/mol

Reactant: CCC(C=C=O)(CC)C(C)O
Product: CC=O.CCC(=CC=O)CC
Barrier: 58.6 ± 0.4 kcal/mol
Reaction energy: 9.5 ± 0.4 kcal/mol

Reactant: CCC(C=C=O)(CC)C(C)O
Product: CCC1(CC)CC(=O)CC1O
Barrier: 68.1 ± 0.4 kcal/mol
Reaction energy: -20.4 ± 0.5 kcal/mol

Reactant: CCC(C=C=O)(CC)C(C)O
Product: C=CO.CCC(=CC=O)CC
Barrier: 71.5 ± 0.5 kcal/mol
Reaction energy: 18.7 ± 0.4 kcal/mol

Reactant: CCC(C=C=O)(CC)C(C)O
Product: CC[C@@]1([C@@H](C)O)C=C(O)CC1
Barrier: 78.0 ± 0.5 kcal/mol
Reaction energy: -11.9 ± 0.5 kcal/mol

Reactant: CCC(C=C=O)(CC)C(C)O
Product: C.CCC(C=O)(C=C=O)CC
Barrier: 89.1 ± 0.5 kcal/mol
Reaction energy: 10.1 ± 0.4 kcal/mol

Reactant: CCC(C=C=O)(CC)C(C)O
Product: CC=O.CCC(C=C=O)CC
Barrier: 90.2 ± 0.4 kcal/mol
Reaction energy: 13.3 ± 0.4 kcal/mol

Reactant: CCC(C=C=O)(CC)C(C)O
Product: CCC(C#CO)(CC)C(C)O
Barrier: 91.2 ± 0.4 kcal/mol
Reaction energy: 28.3 ± 0.5 kcal/mol